Lowest calculated barriers found (gas phase, electronic energies; products apart; closed-shell steps only; from a machine-learned potential, ±0.6 kcal/mol)

C=C[C@@H](C)CC[C@H](C)Cl
* C=CC(C)C/C=C/C.Cl, energy change 19.1 kcal/mol, Ea = 55.2 kcal/mol  (loss of hydrogen chloride)
* C/C=C/C.C=CC(C)Cl, energy change 22.6 kcal/mol, Ea = 57.5 kcal/mol